[1,3] shift of a group, calculated (electronic energies, gas phase; closed-shell steps only; machine-learned potential)

(barrier, reaction energy; kcal/mol)
O=C(C#CCO)C(O)F | C=C=C(O)C(=O)C(O)F | 63.6 ± 0.6 | -10.1 ± 0.6
COC(Cl)(BO)C1=CC1 | CO/C(Cl)=C1/CC1BO | 25.3 ± 0.6 | -15.3 ± 0.6
COC(=S)C(C)(C)Br | CO/C(SC)=C(/C)Br | 92.2 ± 2.1 | +18.8 ± 0.6
C/C=C1/CCCC(O)O1 | C[C@H]1C(=O)CCC[C@H]1O | 65.7 ± 0.4 | -14.2 ± 0.4
C#COB(C)O | CB(O)C=C=O | 38.4 ± 0.4 | -15.1 ± 0.4
O=N[C@H]1O[C@@H]1Cl | ClC1OC=NO1 | 39.0 ± 2.0 | -42.1 ± 0.4